Computed activation energies (gas phase, electronic energies; relative to separate molecules; from a machine-learned potential)

reactant: C=C1C(F)=C(O)C([SH:2])[NH:1]1
product: C=C1C(F)=C(O)C([S-:2])[NH2+:1]1
bonds: broken S2–H3; formed N1–H3
barrier: 1.45 ± 0.03 eV

reactant: OC1=C(F)C(=[CH2:1])NC1[SH:2]
product: OC1=C(F)C([CH3:1])=[NH+]C1[S-:2]
bonds: broken S2–H3; formed C1–H3
barrier: 1.75 ± 0.03 eV

reactant: C=C1C(F)=C(O)[CH:2]([SH:3])[NH:1]1
product: C=C1C(F)=C(O)[CH:2]=[N:1]1.[SH2:3]
bonds: broken N1–H4, C2–S3; formed S3–H4
barrier: 1.79 ± 0.03 eV

reactant: OC1=C(F)C(=[CH2:1])[NH:2]C1S
product: OC1=C(F)C([CH3:1])=[N:2]C1S
bonds: broken N2–H3; formed C1–H3
barrier: 3.01 ± 0.03 eV

reactant: OC1=C(F)C(=[CH2:1])N[CH:2]1S
product: Oc1c(F)c([CH3:1])[nH][c:2]1S
bonds: broken C2–H3; formed C1–H3
barrier: 3.16 ± 0.03 eV

reactant: FC1=C([OH:2])C(S)NC1=[CH2:1]
product: FC1=C([CH3:1])NC(S)C1=[O:2]
bonds: broken O2–H3; formed C1–H3
barrier: 3.65 ± 0.03 eV

reactant: C=CC(/N=C(/N)[NH:2]O)=[C:1]=O
product: C=C/C(=N/C(N)=[N:2]/O)[CH:1]=O
bonds: broken N2–H3; formed C1–H3
barrier: 1.08 ± 0.03 eV

reactant: C=CC(/N=C(/N)N[OH:2])=[C:1]=O
product: C=C/C(=N/C(N)=[NH+]\[O-:2])[CH:1]=O
bonds: broken O2–H3; formed C1–H3
barrier: 1.15 ± 0.03 eV

reactant: C=CC(=C=O)/N=C(/[NH2:1])[NH:2]O
product: C=CC(=C=O)[N-]/C([NH3+:1])=[N:2]\O
bonds: broken N2–H3; formed N1–H3
barrier: 2.17 ± 0.03 eV

reactant: CN[C:1](N)(C=[O:2])[CH2:3][NH2:4]
product: CN/[C:1](N)=C/[OH:2].[CH2:3]=[NH:4]
bonds: broken C1–C3, N4–H5; formed O2–H5
barrier: 1.85 ± 0.03 eV

reactant: CNC(CN)([NH2:1])[CH:2]=[O:3]
product: CN[C@@]1(CN)[NH:1][C@H:2]1[OH:3]
bonds: broken N1–H4; formed N1–C2, O3–H4
barrier: 2.46 ± 0.02 eV

reactant: CNC(CN)([NH2:1])[CH:2]=O
product: CNC(CN)([NH3+:1])[C-:2]=O
bonds: broken C2–H3; formed N1–H3
barrier: 2.49 ± 0.02 eV

reactant: C[NH:1][C:2](C=O)(CN)[NH2:3]
product: C/[N:1]=[C:2](\C=O)CN.[NH3:3]
bonds: broken N1–H4, C2–N3; formed N3–H4
barrier: 2.53 ± 0.02 eV

reactant: C[NH:1][C:2](N)(C=O)[CH2:3]N
product: C[NH2:1].N/[C:2](C=O)=[CH:3]\N
bonds: broken N1–C2, C3–H4; formed N1–H4
barrier: 2.80 ± 0.02 eV

reactant: CN[C:1](CN)([NH2:2])[CH:3]=O
product: CN[C:1](CN)=[NH:2].[H:4][H:5].[O+]#[C-:3]
bonds: broken C1–C3, N2–H4, C3–H5; formed H4–H5
barrier: 2.90 ± 0.03 eV

reactant: C1C[NH:5][CH:4]([Br:3])S1.NN1CC12[CH2:1][O:2]2
product: C1C[N:5]=[CH:4]S1.NN1CC1([CH2:1][Br:3])[OH:2]
bonds: broken C1–O2, Br3–C4, N5–H6; formed C1–Br3, O2–H6
barrier: 1.28 ± 0.04 eV

reactant: C/N=[C:1](/C#[C:3]Cl)[Cl:2]
product: CN=[C:1]=C=[C:3](Cl)[Cl:2]
bonds: broken C1–Cl2; formed Cl2–C3
barrier: 1.69 ± 0.02 eV

reactant: Nc1c(O)c[n:2][nH:1]1
product: Nc1c(O)c[nH:2][n:1]1
bonds: broken N1–H3; formed N2–H3
barrier: 1.93 ± 0.02 eV

reactant: N[c:1]1c(O)cn[nH:2]1
product: N[CH:1]1C(O)=CN=[N:2]1
bonds: broken N2–H3; formed C1–H3
barrier: 2.35 ± 0.02 eV

reactant: Nc1[nH]nc[c:1]1[OH:2]
product: NC1=[NH+]N=C[CH:1]1[O-:2]
bonds: broken O2–H3; formed C1–H3
barrier: 2.90 ± 0.02 eV

reactant: Oc1cn[nH:2]c1[NH2:1]
product: OC1=C([NH-:1])[NH2+:2]N=C1
bonds: broken N1–H3; formed N2–H3
barrier: 3.38 ± 0.02 eV

reactant: CC1(C)C[C@H:4]2[C@@H:2](N=[C:1]1C)[CH2:3]2
product: CC1(C)C[CH:4]=[CH:3][CH:2]=N[CH:1]1C
bonds: broken C2–C4, C3–H5; formed C1–H5
barrier: 2.36 ± 0.03 eV

reactant: CC1=N[C@@H:1]2C[C@@H:2]2[CH2:3][C:4]1(C)C
product: CC(/N=[CH:1]/C[CH:2]=[CH2:3])=[C:4](C)C
bonds: broken C1–C2, C3–C4
barrier: 2.45 ± 0.03 eV

reactant: CC1=N[C@@H:1]2[CH2:2][C@@H:3]2CC1(C)C
product: CC1=N[C:1]([CH3:2])=[CH:3]CC1(C)C
bonds: broken C1–H4, C2–C3; formed C2–H4
barrier: 2.98 ± 0.09 eV

reactant: CC1=N[C@@H:1]2[CH2:2][C@@H:3]2CC1(C)C
product: CC1=N[C:1](=[CH2:2])[CH2:3]CC1(C)C
bonds: broken C1–H4, C2–C3; formed C3–H4
barrier: 3.02 ± 0.09 eV

reactant: O/[CH:4]=C(/C[N:2]=[CH2:1])[NH2:3]
product: O[CH:4]1C(=[NH:3])C[NH:2][CH2:1]1
bonds: broken N3–H5; formed C1–C4, N2–H5
barrier: 2.33 ± 0.09 eV

reactant: O/C=C(/C[N:2]=[CH2:1])[NH2:3]
product: O/C=C1/C[NH:2][CH2:1][NH:3]1
bonds: broken N3–H4; formed C1–N3, N2–H4
barrier: 2.60 ± 0.02 eV

reactant: C(=[NH:1])=[C:2]1COC1.C=CC(C)[C:4]#[CH:3]
product: C=CC(C)[C:4]([C:2]1(C#[N:1])COC1)=[CH2:3]
bonds: broken N1–H5; formed C2–C4, H5–C3
barrier: 0.83 ± 0.04 eV

reactant: C(=[NH:1])=[C:2]1COC1.C=CC(C)[C:4]#[CH:3]
product: C=CC(C)/[CH:4]=[CH:3]/[C:2]1(C#[N:1])COC1
bonds: broken N1–H5; formed C2–C3, H5–C4
barrier: 0.84 ± 0.04 eV

reactant: C=CC(C)[C:4]#[CH:3].N=[C:1]=C1CO[CH2:2]1
product: C=CC(C)[C:4]([C:1](=N)C1=[CH:2]OC1)=[CH2:3]
bonds: broken C2–H5; formed C1–C4, H5–C3
barrier: 1.46 ± 0.04 eV

reactant: C#C[CH:3](C)C=C.N=[C:1]=[C:2]1COC1
product: C#C[C:3](C)(C=C)[C:2]1([CH:1]=N)COC1
bonds: broken C3–H4; formed C1–H4, C2–C3
barrier: 1.88 ± 0.04 eV

reactant: CO[CH:1](O)C=O.O=[C:2]=[C:3]=CCS
product: CO[C:1](O)(C=O)/[C:3](=C/CS)[CH:2]=O
bonds: broken C1–H4; formed C1–C3, H4–C2
barrier: 1.93 ± 0.09 eV

reactant: CC[C:1](C(S)C[SiH3:3])=[S:2]
product: CC[C@@H:1]1[C@@H](S)C[SiH2:3][S:2]1
bonds: broken Si3–H4; formed C1–H4, S2–Si3
barrier: 1.76 ± 0.03 eV

reactant: CCC(C(S)C[SiH3:2])=[S:1]
product: CC[C-]1C(S)C[SiH2:2][SH+:1]1
bonds: broken Si2–H3; formed S1–Si2, S1–H3
barrier: 1.97 ± 0.02 eV

reactant: C[CH2:1]C(C(S)C[SiH3])=[S:2]
product: C/[CH:1]=C(/C(S)C[SiH3])[SH:2]
bonds: broken C1–H3; formed S2–H3
barrier: 2.79 ± 0.02 eV

reactant: CCC(=S)C([SH:1])[CH2:2][SiH3:3]
product: CCC(=S)C([S:1][SiH3:3])[CH3:2]
bonds: broken S1–H4, C2–Si3; formed S1–Si3, C2–H4
barrier: 3.13 ± 0.02 eV

reactant: C[CH2:1][C:2](=S)C(C[SiH3])[SH:3]
product: C[CH3:1].[SiH3]CC1[C:2](=S)[S:3]1
bonds: broken C1–C2, S3–H4; formed C1–H4, C2–S3
barrier: 3.29 ± 0.02 eV

reactant: [SiH3]C1=NNC2=C1[O:1][CH2:2]2
product: [SiH3]C1=NNC(=[CH2:2])C1=[O:1]
bonds: broken O1–C2
barrier: 1.12 ± 0.02 eV

reactant: [SiH3]C1=[N:1][NH:2]C2=C1OC2
product: [SiH3]C1=C2OCC2=[N:2][NH:1]1
bonds: broken N2–H3; formed N1–H3
barrier: 1.89 ± 0.02 eV

reactant: [SiH3]C1=N[NH:1][C:2]2=C1OC2
product: [SiH3]C1=C2OC[CH:2]2[N:1]=N1
bonds: broken N1–H3; formed C2–H3
barrier: 2.19 ± 0.03 eV